Isomers, calculated energies in kcal/mol (gas phase, electronic energies; best shapes found; from a machine-learned potential, ±0.8 kcal/mol)

C=C(C)C(F)(C(=C)C)C(O)F  0
C=C1CC(C)(C)[C@]1(F)[C@@H](O)F  2
C=C(C)/C(=C(\C)CF)C(O)F  2